Loss of carbon monoxide: 6 computed examples (gas phase, electronic energies; closed-shell steps only; machine-learned potential, ±3 kJ/mol)

barrier in kJ/mol
O=C1C(=O)C(O)CC=C1Br>>O=C1C(Br)=CCC1O.[C-]#[O+]  250
O=CNC(Cl)Cl>>NC(Cl)Cl.[C-]#[O+]  336
CN(C)C(CO)CCC(=O)O>>CN(C)C(CO)CCO.[C-]#[O+]  452
O=C=C(O)CSCO>>OC1CSCO1.[C-]#[O+]  232
CCN=C=NC=O>>CCN=C=N.[C-]#[O+]  264
O=C1C(=O)C(O)CC=C1Br>>O=CC/C=C(/Br)C=O.[C-]#[O+]  289